Computed reactant, transition state and product (gas phase, no zero-point energy; ±3 kJ/mol)

CCCC(Br)(CO)OC → Br.CCC/C(=C\O)OC (loss of hydrogen bromide)

Reactant (Å):
C -0.142 -1.125 -2.937
C 0.431 -0.923 -1.542
C -0.325 0.160 -0.788
C 0.199 0.462 0.604
Br 1.998 1.338 0.406
C -0.689 1.451 1.363
O -0.963 2.634 0.655
O 0.326 -0.738 1.271
C 0.733 -0.688 2.634
H -1.192 -1.415 -2.894
H 0.397 -1.904 -3.473
H -0.073 -0.209 -3.524
H 0.386 -1.852 -0.976
H 1.483 -0.641 -1.607
H -0.315 1.084 -1.366
H -1.371 -0.150 -0.666
H -1.608 0.905 1.608
H -0.207 1.755 2.287
H -1.519 2.421 -0.096
H 1.610 -0.051 2.747
H 0.984 -1.708 2.903
H -0.070 -0.333 3.280

Transition state (Å), 133 kJ/mol above it:
C 0.090 -0.841 -3.096
C 0.271 -0.972 -1.592
C -0.501 0.114 -0.861
C -0.326 0.129 0.610
Br 2.461 1.923 1.173
C -0.642 1.309 1.368
O -1.451 2.237 0.706
O 0.311 -0.861 1.111
C 0.677 -0.857 2.517
H -0.958 -0.943 -3.379
H 0.655 -1.607 -3.624
H 0.438 0.131 -3.445
H -0.056 -1.956 -1.256
H 1.327 -0.882 -1.331
H -0.199 1.111 -1.194
H -1.577 0.063 -1.063
H -0.874 1.158 2.419
H 0.483 1.722 1.366
H -2.361 2.115 0.984
H 1.343 -0.013 2.686
H 1.189 -1.799 2.667
H -0.226 -0.810 3.124

Product (Å), at 63 kJ/mol:
C 0.404 -0.525 -3.071
C 0.550 -0.509 -1.557
C -0.734 -0.037 -0.875
C -0.624 -0.018 0.614
Br 2.515 2.290 1.007
C -0.726 1.090 1.367
O -1.038 2.300 0.781
O -0.423 -1.263 1.122
C -0.257 -1.364 2.521
H -0.396 -1.198 -3.378
H 1.323 -0.851 -3.555
H 0.163 0.471 -3.447
H 0.806 -1.504 -1.193
H 1.371 0.154 -1.274
H -0.998 0.961 -1.217
H -1.553 -0.708 -1.148
H -0.671 1.078 2.446
H 1.429 1.355 1.007
H -0.424 2.966 1.102
H 0.610 -0.788 2.853
H -0.100 -2.415 2.734
H -1.147 -1.010 3.048

Changing bonds at start, saddle and product (Å; atoms numbered as listed): C4-Br5 2.01, 3.36, 3.92; C6-H18 1.09, 1.20, 2.20; Br5-H18 2.93, 2.00, 1.43